Loss of water, calculated barrier (gas phase, electronic energies; closed-shell steps only; machine-learned potential)

(barrier; kcal/mol)
CN(O)S/C(S)=N/C(O)F | C=NS/C(S)=N/C(O)F.O | 57.5 ± 0.7
CO[SiH2]O | C1O[SiH2]1.O | 83.5 ± 0.3
CO[C@@](O)(F)[C@H](O)NO | COC(O)(F)C(=N)O.O | 65.0 ± 0.6
C[C@](O)(Br)[C@](C)(O)Br | C=C(Br)C(C)(O)Br.O | 76.7 ± 0.6
CC1=NSCC(O)N1 | CC1=NSCC=N1.O | 57.1 ± 0.6
C[C@@H]1NO[C@]1(CP)[C@H](O)S | C[C@@H]1NO[C@@]1(C=S)CP.O | 41.4 ± 0.7